Computed reactions, easiest found (electronic energies, gas phase; reactants and products apart; from a machine-learned potential, ±0.7 kcal/mol)

product, barrier, reaction energy (kcal/mol)

**C=C(C)CC(=O)Cl.O=CO**
CC(C)(CC(=O)Cl)OC=O	31.6	-16.2
CC(C)=CC(=O)Cl.O=CO	31.9	-3.5
C/C(=C/C(=O)Cl)CC(O)O	35.6	-5.7
C/C(=C\C(=O)Cl)CC(O)O	37.2	-3.8
CC(COC=O)CC(=O)Cl	40.1	-13.9
C=C(C)/C=C(/Cl)OC(O)O	40.6	17.8
C=C(CC(=O)Cl)CC(O)O	43.1	-3.4
C/C(=C\C(=O)Cl)COCO	58.4	10.2

**CS(=O)CC(=O)Cl.O=CO**
CS(=O)CC(=O)OC=O.Cl	36.9	2.8
CS(=O)/C=C(\Cl)OC(O)O	40.2	20.3

**O=C(O)CC(=O)Cl.O=CO**
O=COC(O)(O)CC(=O)Cl	15.8	-0.2
O=COC(O)(Cl)CC(=O)O	18.5	-1.5